Calculated reaction path (gas phase, electronic energies; ±0.7 kcal/mol)

C=C(Br)[C@]12C[C@H](C[C@H]1C)O2 → C=CCC(C)C(=O)C(=C)Br

Start (Å)
C -2.74 -0.76 0.09
C -1.73 -0.28 -0.63
Br -2.06 0.63 -2.25
C -0.30 -0.41 -0.24
C 0.22 -1.63 0.53
C 1.48 -1.19 -0.22
C 1.84 0.13 0.46
C 0.42 0.77 0.46
C 0.36 2.10 -0.27
O 0.62 -0.74 -1.32
H -2.53 -1.31 1.00
H -3.77 -0.62 -0.20
H -0.20 -2.56 0.13
H 0.21 -1.61 1.62
H 2.26 -1.87 -0.53
H 2.54 0.71 -0.15
H 2.26 -0.00 1.45
H 0.03 0.88 1.47
H 0.67 1.97 -1.31
H -0.65 2.51 -0.27
H 1.02 2.82 0.20

Saddle point (Å), 53.4 kcal/mol above the start
C -2.62 -0.46 0.29
C -1.75 -0.19 -0.68
Br -2.36 0.44 -2.36
C -0.25 -0.35 -0.59
C 0.26 -1.81 0.38
C 1.54 -1.34 0.04
C 1.82 0.03 0.55
C 0.42 0.67 0.39
C 0.45 2.06 -0.21
O 0.39 -0.54 -1.70
H -2.27 -0.84 1.24
H -3.69 -0.34 0.15
H -0.09 -2.74 -0.07
H -0.09 -1.62 1.39
H 2.23 -1.87 -0.60
H 2.58 0.53 -0.04
H 2.13 0.00 1.59
H -0.12 0.68 1.34
H 0.93 2.03 -1.18
H -0.56 2.45 -0.34
H 1.00 2.75 0.44

Product (Å), -11.3 kcal/mol from the start
C -2.73 0.82 -0.48
C -1.84 0.54 -1.43
Br -2.39 0.40 -3.23
C -0.37 0.34 -1.20
C 1.31 -2.77 1.18
C 1.16 -1.87 0.21
C 1.42 -0.41 0.39
C 0.16 0.44 0.22
C 0.45 1.92 0.52
O 0.38 0.13 -2.13
H -2.42 0.90 0.55
H -3.77 0.96 -0.71
H 1.11 -3.82 1.01
H 1.64 -2.49 2.17
H 0.84 -2.19 -0.77
H 2.16 -0.07 -0.34
H 1.83 -0.22 1.38
H -0.60 0.08 0.92
H 1.21 2.29 -0.17
H -0.43 2.54 0.41
H 0.83 2.02 1.53

Changing bonds at start, saddle and product (Å; atoms numbered as listed): C4-C5 1.54, 1.83, 4.26; C6-O10 1.46, 2.23, 3.19